Calculated reaction energies (gas phase, electronic energies; reactants and products apart; closed-shell steps only; machine-learned potential)

Reactions of CC1=C(C)C1=S.NC(N)CC=S
  CC1=C([S-])[C@@]1(C)[NH2+][C@@H](N)CC=S   reaction energy +4 ± 1 kcal/mol
  CC1=C2S[C@@H](CC(N)N)S[C@]12C   reaction energy -13 ± 1 kcal/mol
  C/C=C(\C)[C]SNC(N)CC=S   reaction energy +11 ± 1 kcal/mol

Reactions of CC[C@@H](C[C@@](C)(O)N=O)NC
  CCC(CC(C)=O)NC.N=O   reaction energy +22 ± 2 kcal/mol
  C.CCC(CC(=O)N=O)NC   reaction energy +19 ± 2 kcal/mol
  CC.CN/C=C/C(C)(O)N=O   reaction energy +19 ± 1 kcal/mol
  C.C[C@H]1N[C@@H]1C[C@@](C)(O)N=O   reaction energy +23 ± 1 kcal/mol

Reactions of C#CC(S)NC.CC(S)C#CS
  C=C(C(=C=S)[C@@H](C)S)[C@@H](S)NC   reaction energy -56 ± 1 kcal/mol
  CN[C@@H](S)/C=C/C(=C=S)[C@H](C)S   reaction energy -58 ± 1 kcal/mol
  CNC(S)/C=C/C(S)=C=C(C)S   reaction energy -46 ± 1 kcal/mol

Reactions of C=C(Br)/C=C\Br.NOCSSS
  SSSCONCC(Br)/C=C\Br   reaction energy -24 ± 1 kcal/mol

Reactions of CC(C)(Cl)C=C=S
  CC(C)=CC(=S)Cl   reaction energy -5 ± 1 kcal/mol
  C=C(C)C=C=S.Cl   reaction energy +16 ± 1 kcal/mol
  CC(C)=C=C=S.Cl   reaction energy +24 ± 1 kcal/mol
  CC(C)(Cl)C#CS   reaction energy +15 ± 1 kcal/mol
  C#CS.C=C(C)Cl   reaction energy +42 ± 1 kcal/mol

Reactions of C/N=C(O)/C(S)=C\N
  CN/C(O)=C(/S)C=N   reaction energy -4 ± 1 kcal/mol
  CN=C=C(S)C=N.O   reaction energy +33 ± 1 kcal/mol
  C/N=C(\O)C(=S)CN   reaction energy +10 ± 1 kcal/mol

Reactions of C=CC(=O)OC(O)(O)Cl
  C=CC(=O)O.O=C(O)Cl   reaction energy -3 ± 1 kcal/mol
  C=CC(=O)OC(=O)O.Cl   reaction energy -5 ± 1 kcal/mol
  O=C(O)O.O=C=CCCl   reaction energy +6 ± 1 kcal/mol
  C=CC(=O)OC(=O)Cl.O   reaction energy +9 ± 1 kcal/mol

Reactions of CC1(O)C=NCN[SiH2]1
  CC1=CN=CN[SiH2]1.O   reaction energy -12 ± 1 kcal/mol
  C=C1C=NCN[SiH2]1.O   reaction energy +7 ± 1 kcal/mol
  C[C@@]12O[C@@H]1NCN[SiH2]2   reaction energy +7 ± 1 kcal/mol
  C.OC1=CN=CN[SiH2]1   reaction energy -1 ± 1 kcal/mol
  CC(O)=C=NCN[SiH3]   reaction energy +31 ± 1 kcal/mol
  C=NCN/[SiH]=C(/C)O   reaction energy +34 ± 1 kcal/mol

Reactions of C=CON/C(S)=N/C
  CN(CC=O)C(=N)S   reaction energy -48 ± 1 kcal/mol
  CN(C(=N)S)C1CO1   reaction energy -29 ± 1 kcal/mol

Reactions of C/N=C(/C)OOC#N
  C/N=C(/C)ON=C=O   reaction energy -38 ± 1 kcal/mol

Reactions of C=C1O[C@@H]2OC[C@]12N
  C=C(N)C(=C)OC=O   reaction energy -34 ± 1 kcal/mol
  C=C=C(N)COC=O   reaction energy -19 ± 1 kcal/mol
  C=C=O.NC1=COC1   reaction energy +20 ± 1 kcal/mol
  C=C1OCC1(N)C=O   reaction energy -14 ± 1 kcal/mol
  C=C1OCOCC1=N   reaction energy -21 ± 1 kcal/mol

Reactions of CC[C@@H](N)[C@H](N)OC
  CCC(N)C=N.CO   reaction energy +18 ± 1 kcal/mol
  CCC(N)C=O.CN   reaction energy +11 ± 1 kcal/mol
  C/C=C/C(N)OC.N   reaction energy +16 ± 1 kcal/mol
  CC/C(N)=C\OC.N   reaction energy +19 ± 1 kcal/mol
  CC.COC(N)C=N   reaction energy +20 ± 1 kcal/mol